Isomers by computed energy, kcal/mol (electronic energies, gas phase; best shapes found; ±0.6 kcal/mol)

| isomer | energy |
|---|---|
| CNC(=O)C(=O)CS | 0 |
| CNC(=O)C(S)C=O | 6 |
| CNC(=O)C(=S)CO | 10 |
| C/N=C(\O)C(=S)CO | 21 |
| CNC(=O)C1(S)CO1 | 25 |